Calculated reactions, lowest barriers found (electronic energies, gas phase; products apart; closed-shell steps only; machine-learned potential, ±3 kJ/mol)

product, barrier, reaction energy (kJ/mol)

C=C(C)C(CO)ON(C)CC
C/C=N\C.C=C(C)C(O)CO	257	-67
CCN(C)OC1COC1(C)C	285	26